Calculated reaction path (gas phase, electronic energies; ±2 kJ/mol)

C=C(O)CN(C)C → CC(=O)CN(C)C ([1,3] hydrogen shift)

Start (Å)
C -1.329 -0.244 -1.778
C -1.552 -0.181 -0.467
O -2.775 0.042 0.102
C -0.519 -0.369 0.603
N 0.841 -0.225 0.127
C 1.169 1.177 -0.079
C 1.773 -0.815 1.072
H -0.331 -0.440 -2.130
H -2.127 -0.108 -2.496
H -3.433 0.090 -0.596
H -0.642 -1.373 1.016
H -0.746 0.334 1.423
H 1.112 1.751 0.859
H 0.480 1.616 -0.796
H 2.181 1.259 -0.472
H 1.563 -1.879 1.181
H 1.719 -0.344 2.065
H 2.788 -0.701 0.696

Saddle point (Å), 239 kJ/mol above the start
C -1.547 -0.320 -1.743
C -1.572 -0.224 -0.333
O -2.780 -0.039 0.068
C -0.499 -0.410 0.687
N 0.838 -0.215 0.173
C 1.084 1.189 -0.108
C 1.818 -0.717 1.120
H -0.758 -0.844 -2.263
H -1.856 0.612 -2.213
H -2.915 -0.360 -1.175
H -0.593 -1.436 1.053
H -0.750 0.246 1.538
H 1.023 1.807 0.801
H 0.357 1.556 -0.828
H 2.078 1.303 -0.536
H 1.651 -1.778 1.298
H 1.778 -0.190 2.085
H 2.817 -0.590 0.704

Product (Å), -48 kJ/mol from the start
C -1.560 -0.683 -1.567
C -1.709 -0.252 -0.134
O -2.748 0.185 0.308
C -0.498 -0.429 0.767
N 0.738 -0.028 0.123
C 0.777 1.417 -0.031
C 1.885 -0.479 0.890
H -1.111 -1.675 -1.619
H -0.879 -0.010 -2.084
H -2.533 -0.674 -2.051
H -0.435 -1.495 1.001
H -0.692 0.113 1.705
H 0.738 1.937 0.938
H -0.070 1.756 -0.629
H 1.693 1.705 -0.544
H 1.864 -1.562 0.980
H 1.911 -0.045 1.902
H 2.801 -0.193 0.374

Changing bonds at start, saddle and product (Å; atoms numbered as listed): O3–H10 0.96, 1.29, 2.52; C1–H10 2.44, 1.48, 1.09